Loss of hydrogen fluoride, calculated barrier (electronic energies, gas phase; closed-shell steps only; machine-learned potential, ±0.6 kcal/mol)

(barrier; kcal/mol)
CSC(C)(F)/N=C1/C=CC1 → C=C(/N=C1/C=CC1)SC.F: 53.7
COC(S)(Cl)OC(C)(C)F → C=C(C)OC(S)(Cl)OC.F: 58.0
CC(=S)CC(C)(F)CCl → C=C(CCl)CC(C)=S.F: 59.2
C/C(=C\CF)C(C)(S)S → C=CC(=C)C(C)(S)S.F: 60.9
CCCC(=N)C(C)F → C=CC(=N)CCC.F: 61.7
C[C@H]1SCC[C@@H](CF)C1=O → C=C1CCSC(C)C1=O.F: 64.4
OC(F)(F)CC1CCN1 → F.O/C(F)=C/C1CCN1: 65.4
CC(=S)CC(C)(F)CCl → CC(=S)/C=C(/C)CCl.F: 67.0
CC1=C(C#N)C(F)C1 → CC1=CC=C1C#N.F: 78.6